Computed barriers for different R in [R]COC=C (loss of ethylene) (electronic energies, gas phase; products apart; closed-shell steps only; lowest routes found; machine-learned potential, ±0.5 kcal/mol)

R = fluoro: C=COCF → C=C.O=CF

| R | barrier (kcal/mol) | reaction energy (kcal/mol) |
|---|---|---|
| 2-thienyl | 71 | 4 |
| fluoro | 95 | -1 |
| trifluoromethoxy | 96 | 0 |
| methoxy | 96 | -7 |
| tert-butyl | 99 | 10 |
| fluoromethyl | 102 | 12 |
| methoxymethyl | 102 | 10 |
| phenyl | 102 | 6 |